Calculated reactions and barriers (gas phase, no zero-point energy; reactants and products apart; closed-shell steps only; from a machine-learned potential)

O/C=[C:1](\[OH:2])[SH:3] → OC=[C:1]=[S:3].[OH2:2] (loss of water): broken C1–O2, S3–H4; formed O2–H4; ΔE = 108 ± 2 kJ/mol; barrier 204 ± 1 kJ/mol

O/C(=[CH:1]\O)[SH:2] → OC([CH2:1]O)=[S:2] ([1,3] hydrogen shift): broken S2–H3; formed C1–H3; ΔE = -39 ± 2 kJ/mol; barrier 211 ± 1 kJ/mol

O/C=[C:1](\[OH:2])[SH:3] → OC=[C:1]=[O:2].[SH2:3] (loss of hydrogen sulfide): broken C1–S3, O2–H4; formed S3–H4; ΔE = 126 ± 2 kJ/mol; barrier 231 ± 2 kJ/mol

C#CO[C:1]1=C(C=[CH2:2])BOC1 → C#CO[C:1]12COBC1=C[CH2:2]2 (ring closure (ring of 4)): formed C1–C2; ΔE = 100 ± 3 kJ/mol; barrier 238 ± 3 kJ/mol

C#COC1=C(C=[CH2:1])BO[CH2:2]1 → C#COC1=[CH:2]OB/C1=C/[CH3:1] ([1,5] hydrogen shift): broken C2–H3; formed C1–H3; ΔE = 24 ± 3 kJ/mol; barrier 332 ± 3 kJ/mol

C[C@@H:1]1[PH:2][O:3][C@H:4]1C=O → C/[CH:1]=[CH:4]/C=O.[PH:2]=[O:3] (retro-[2+2] cycloaddition): broken C1–P2, O3–C4; ΔE = 59 ± 2 kJ/mol; barrier 181 ± 2 kJ/mol

C([C@H:3]1OP[C@@H:2]1[CH3:1])=[O:4] → C(=[CH:3]\OP[CH:2]=[CH2:1])/[OH:4] (rearrangement): broken C1–H5, C2–C3; formed O4–H5; ΔE = 67 ± 2 kJ/mol; barrier 243 ± 2 kJ/mol

C[C@H:1]1[PH:2][O:3][C@@H:4]1C=O → C[CH:1]=[PH:2].O=C[CH:4]=[O:3] (retro-[2+2] cycloaddition): broken C1–C4, P2–O3; ΔE = 126 ± 2 kJ/mol; barrier 274 ± 2 kJ/mol

CC[C@@:1]1([NH2:2])C[C@H](N)[N:3]1C → CC[C:1](CC(N)[NH:3]C)=[NH:2] (rearrangement): broken C1–N3, N2–H4; formed N3–H4; ΔE = -24 ± 3 kJ/mol; barrier 219 ± 3 kJ/mol

CC(C)OC[CH:1]([NH2:2])[OH:3] → CC(C)OC[CH:1]=[O:3].[NH3:2] (loss of ammonia): broken C1–N2, O3–H4; formed N2–H4; ΔE = 61 ± 2 kJ/mol; barrier 203 ± 2 kJ/mol

CC(C)OC[CH:1]([NH2:2])[OH:3] → CC(C)OC[CH:1]=[NH:2].[OH2:3] (loss of water): broken C1–O3, N2–H4; formed O3–H4; ΔE = 67 ± 2 kJ/mol; barrier 236 ± 2 kJ/mol

CC(C)O[CH2:1][CH:2](N)[OH:3] → CC(C)O[CH3:1].N[CH:2]=[O:3] (fragmentation): broken C1–C2, O3–H4; formed C1–H4; ΔE = 18 ± 2 kJ/mol; barrier 352 ± 2 kJ/mol

C[CH:1](C)[O:2]CC(O)[NH2:3] → C[CH:1](C)[NH:3]C(O)C[OH:2] (rearrangement): broken C1–O2, N3–H4; formed C1–N3, O2–H4; ΔE = 3 ± 2 kJ/mol; barrier 399 ± 3 kJ/mol

CC(C)([NH2:1])[SH:2] → CC(C)([NH3+:1])[S-:2] ([1,3] hydrogen shift): broken S2–H3; formed N1–H3; ΔE = 95 ± 2 kJ/mol; barrier 136 ± 1 kJ/mol

C[C:1](C)([NH2:2])[SH:3] → C[C:1](C)=[NH:2].[SH2:3] (loss of hydrogen sulfide): broken C1–S3, N2–H4; formed S3–H4; ΔE = 61 ± 1 kJ/mol; barrier 168 ± 1 kJ/mol

C[C:1](S)([CH3:2])[NH2:3] → C[C:1](S)=[CH2:2].[NH3:3] (loss of ammonia): broken C1–N3, C2–H4; formed N3–H4; ΔE = 74 ± 1 kJ/mol; barrier 308 ± 1 kJ/mol

C[C:1](N)([CH3:2])[SH:3] → C[C:1](N)=[S:3].[CH4:2] (loss of methane): broken C1–C2, S3–H4; formed C2–H4; ΔE = 13 ± 1 kJ/mol; barrier 314 ± 2 kJ/mol

CC(C)(N)[C:2](C)(C#[CH:1])[N:3]=[CH2:4] → CC(C)(N)[C:2](C)=C=[CH2:1].[N:3]#[CH:4] (loss of hydrogen cyanide): broken C2–N3, C4–H5; formed C1–H5; ΔE = 3 ± 3 kJ/mol; barrier 186 ± 3 kJ/mol

C=N[C:2](C)(C#[CH:1])[C:3](C)(C)[NH2:4] → C=N[C:2](C)=C=[CH2:1].C[C:3](C)=[NH:4] (fragmentation): broken C2–C3, N4–H5; formed C1–H5; ΔE = 62 ± 3 kJ/mol; barrier 191 ± 3 kJ/mol

C#C[C:1](C)(N=[CH2:2])[C:3](C)(N)[CH3:4] → C#C/[C:1](C)=N\[CH3:2].C[C:3](N)=[CH2:4] (fragmentation): broken C1–C3, C4–H5; formed C2–H5; ΔE = 65 ± 3 kJ/mol; barrier 207 ± 3 kJ/mol

C#CC(C)(C(C)(C)[NH2:3])[N:1]=[CH2:2] → C#CC1(C)C(C)(C)[NH:3][CH2:2][NH:1]1 (rearrangement): broken N3–H4; formed N1–H4, C2–N3; ΔE = -36 ± 3 kJ/mol; barrier 225 ± 3 kJ/mol

C#CC(C)(N=C)[C:1](C)([CH3:2])[NH2:3] → C#CC(C)(N=C)[C:1](C)=[CH2:2].[NH3:3] (loss of ammonia): broken C1–N3, C2–H4; formed N3–H4; ΔE = 78 ± 3 kJ/mol; barrier 304 ± 3 kJ/mol

CC(C)(N)C(C)(N=[CH2:3])[C:2]#[CH:1] → CC(C)(N)C1(C)N=[CH:3][C:2]1=[CH2:1] (rearrangement): broken C3–H4; formed C1–H4, C2–C3; ΔE = -55 ± 3 kJ/mol; barrier 407 ± 3 kJ/mol

C/N=[N:1]\C(C)SC[SH:2] → C/N=[NH+:1]\C(C)SC[S-:2] ([1,5] hydrogen shift): broken S2–H3; formed N1–H3; ΔE = 95 ± 2 kJ/mol; barrier 100 ± 2 kJ/mol

C/[N:1]=N\[CH:2](C)[S:3][CH2:4]S → C[NH:1]/N=[CH:2]/C.S[CH:4]=[S:3] (fragmentation): broken C2–S3, C4–H5; formed N1–H5; ΔE = 22 ± 2 kJ/mol; barrier 161 ± 2 kJ/mol

C/N=N\C(C)[S:1][CH2:2][SH:3] → C/N=N\C(C)[SH:1].[CH2:2]=[S:3] (fragmentation): broken S1–C2, S3–H4; formed S1–H4; ΔE = 101 ± 2 kJ/mol; barrier 175 ± 2 kJ/mol

C[CH:2](/N=N\[CH3:1])[S:3]CS → C/[CH:2]=N/N=[CH2:1].SC[SH:3] (fragmentation): broken C1–H4, C2–S3; formed S3–H4; ΔE = 23 ± 2 kJ/mol; barrier 200 ± 2 kJ/mol

C/N=[N:1]\[CH:2](C)[S:3]C[SH:4] → CN=[NH:1].C[CH-:2][S+:3]1C[S:4]1 (fragmentation): broken N1–C2, S4–H5; formed N1–H5, S3–S4; ΔE = 167 ± 2 kJ/mol; barrier 241 ± 9 kJ/mol

C/N=[N:1]\C(C)[S:2][CH2:3]S → C/N=[N+:1](\C(C)[S-:2])[CH2:3]S ([1,3] shift of a group): broken S2–C3; formed N1–C3; ΔE = 72 ± 2 kJ/mol; barrier 244 ± 2 kJ/mol

CC[C:1](C#[N:2])(OC)[O:3][CH3:4] → CC[C:1](=C=[NH:2])OC.[O:3]=[CH2:4] (loss of formaldehyde): broken C1–O3, C4–H5; formed N2–H5; ΔE = 182 ± 3 kJ/mol; barrier 256 ± 3 kJ/mol

CC[C:1](C#N)([O:2][CH3:3])[O:4]C → CC[C:1](C#N)=[O:2].C[O:4][CH3:3] (fragmentation): broken C1–O4, O2–C3; formed C3–O4; ΔE = 48 ± 3 kJ/mol; barrier 305 ± 3 kJ/mol

CO[C:3](C#[N:4])(OC)[CH2:2][CH3:1] → CO[C:3](=C=[NH:4])OC.[CH2:1]=[CH2:2] (loss of ethylene): broken C1–H5, C2–C3; formed N4–H5; ΔE = 266 ± 3 kJ/mol; barrier 309 ± 3 kJ/mol

CO[C:2](C#N)([CH2:1]C)[O:3]C → CO/[C:2](C#N)=[CH:1]\C.C[OH:3] (loss of methanol): broken C1–H4, C2–O3; formed O3–H4; ΔE = 77 ± 3 kJ/mol; barrier 329 ± 3 kJ/mol

CCC(C#[N:1])(OC)O[CH3:2] → CCC1(OC)[C][NH:1][CH2:2]O1 (rearrangement): broken C2–H3; formed N1–C2, N1–H3; ΔE = 126 ± 3 kJ/mol; barrier 333 ± 3 kJ/mol

CO[C:3](OC)([CH2:2][CH3:1])[C:4]#N → CO[C:3](OC)([CH3:1])[CH2:2][C:4]#N (rearrangement): broken C1–C2, C3–C4; formed C1–C3, C2–C4; ΔE = -25 ± 3 kJ/mol; barrier 384 ± 3 kJ/mol

CC1=C2N(Cl)C[C:1]2(F)[S:2]1 → CC(C1=[C:1](F)CN1Cl)=[S:2] (ring opening): broken C1–S2; ΔE = -100 ± 3 kJ/mol; barrier 94 ± 3 kJ/mol

C[C:1]1=[C:2]2C(F)(C[N:3]2[Cl:4])S1 → C[C@:1]12S[C@]3(F)C[N:3]1[C@@:2]32[Cl:4] (rearrangement): broken N3–Cl4; formed C1–N3, C2–Cl4; ΔE = -132 ± 3 kJ/mol; barrier 132 ± 9 kJ/mol

C=CCCC(N)[N:1]([CH3:2])[OH:3] → C=CCCC(N)[N:1]=[CH2:2].[OH2:3] (loss of water): broken N1–O3, C2–H4; formed O3–H4; ΔE = -82 ± 3 kJ/mol; barrier 250 ± 3 kJ/mol

C=CCC[CH:1](N)[N:2](C)[OH:3] → C=CCC/[C:1](N)=[N:2]/C.[OH2:3] (loss of water): broken C1–H4, N2–O3; formed O3–H4; ΔE = -137 ± 3 kJ/mol; barrier 268 ± 3 kJ/mol

C=CC[CH2:1][CH:2](N(C)O)[NH2:3] → C=CC[CH3:1].CN(O)[CH:2]=[NH:3] (fragmentation): broken C1–C2, N3–H4; formed C1–H4; ΔE = 51 ± 3 kJ/mol; barrier 434 ± 3 kJ/mol

C[N:3]1C(SN)=[CH:4]1.O=C=CC[C:2]#[CH:1] → C/[N:3]=C(\SN)[CH:4]1[CH:1]=[C:2]1CC=C=O (two become one): broken N3–C4; formed C1–C4, C2–C4; ΔE = -281 ± 4 kJ/mol; barrier 69 ± 9 kJ/mol